Calculated reactions, lowest barriers found (gas phase, no zero-point energy; relative to separate molecules; products apart, ions in contact; ±3 kJ/mol)

Start: O=[N+]([O-])CBr.[CH2-][S+](C)C
- C[S+](C)C.[O-][N+]([O-])=CBr: activation energy 18 kJ/mol   ΔE = -71 kJ/mol
- C[S+](C)CC[N+](=O)[O-].[Br-]: activation energy 39 kJ/mol   ΔE = -222 kJ/mol
- C[S+](C)C[N+]([O-])([O-])CBr: activation energy 63 kJ/mol   ΔE = -12 kJ/mol
- C=S(C)(C)=O.O=NCBr: activation energy 253 kJ/mol   ΔE = -6 kJ/mol